Isomers by computed energy, kcal/mol (gas phase, no zero-point energy; best shapes found)

C/N=C(\CO)CC(C)(C)F < C=C(CC(C)(C)F)N(C)O < CN1OC1(C)CC(C)(C)F
0.0, 33.7 ± 0.7, 35.6 ± 0.7

CNC(C=N)SC#COC < CN[C@H]1N[C@H]1SC#COC < CO[C@@H]1[C]S[C@@H]2N[C@@H]2NC1
0.0, 18.1 ± 0.7, 23.3 ± 0.7

C=CC(C=O)(N=C)C(C)=S < C=N[C@@]12[C@H]3OC[C@@H]1[C@]2(C)S3 < C=C1SCN[C@@]12[C@H]1CO[C@H]12 < C=N[C@]1(C(C)=S)[C@H]2CO[C@H]21
0.0, 3.8 ± 0.7, 15.8 ± 0.7, 29.9 ± 0.7

O=C1C=C(NCBr)C1 < O=C1CC(=NCBr)C1 < OC1=C/C(=N\CBr)C1 < O[C@@]12C[C@]1(/N=C\Br)C2 < O[C@@]12C[C@]1(/N=C/Br)C2
0.0, 7.3 ± 0.6, 14.0 ± 0.6, 44.8 ± 0.6, 46.5 ± 0.6

CC(=O)/C=C\CO < O/C=C\C=C\CO < O/C=C/C=C\CO < CO/C=C/C=C\O < OCC=C=CCO < OC/C=C\C1CO1 < C1O[C@@H]1C[C@H]1CO1 < C=[O+][CH-]/C=C\CO
0.0, 11.9 ± 0.3, 12.8 ± 0.3, 18.3 ± 0.3, 30.7 ± 0.3, 31.0 ± 0.3, 39.8 ± 0.3, 67.9 ± 0.3

C[C@]1(F)CC[C@H](CO)C1 < CC(C=O)CC(C)(C)F < C=C(CO)CC(C)(C)F < CC(C)(F)CC1(O)CC1 < CC(C)(F)CC1(C)CO1
0.0, 2.7 ± 0.6, 14.8 ± 0.6, 18.6 ± 0.6, 21.4 ± 0.6